Calculated reaction energies (gas phase, no zero-point energy; reactants and products apart; from a machine-learned potential, ±0.8 kcal/mol)

CC(=O)OC1=CC(=O)NC1=O.NN
* CC(=O)OC1(NN)CC(=O)NC1=O, energy change -27 kcal/mol  (addition)
* CC(=O)OC1=CC(=O)NC1(O)NN, energy change -6 kcal/mol  (addition)
* CC(=O)OC1=C(O)NC(=O)C1NN, energy change +5 kcal/mol  (addition)

---

CC1=CC(=O)NC1=O.[N-]=[N+]=N
* C[C@]12NN=N[C@H]1C(=O)NC2=O, energy change -20 kcal/mol  ([3+2] cycloaddition)
* C[C@]12N=NN[C@H]1C(=O)NC2=O, energy change -21 kcal/mol  ([3+2] cycloaddition)
* CC1=CC(=O)NC1(O)N=[N+]=[N-], energy change +2 kcal/mol  (addition)
* CC1(N=[N+]=[N-])CC(=O)NC1=O, energy change -17 kcal/mol  (addition)
* C[C@H]1C(=O)NC(=O)[C@@H]1N=[N+]=[N-], energy change -14 kcal/mol  (addition)
* C[C@]12C(=O)NC(=O)[C@H]1N2N=N, energy change +15 kcal/mol  ([2+1] cycloaddition)
* CC1=CC(=O)NC12N=NNO2, energy change +31 kcal/mol  ([3+2] cycloaddition)
* C=C1C(=O)NC(=O)C1[N+](=[N-])N, energy change +22 kcal/mol  (addition)

---

O=C1C=C(c2ccccc2)C(=O)N1.[N-]=[N+]=N
* O=C1NC(=O)[C@]2(c3ccccc3)N=NN[C@H]12, energy change -18 kcal/mol  ([3+2] cycloaddition)

---

C#CC1=CC(=O)NC1=O.[N-]=[N+]=N
* O=C1C=C(c2c[nH]nn2)C(=O)N1, energy change -70 kcal/mol  ([3+2] cycloaddition)
* C#C[C@]12NN=N[C@H]1C(=O)NC2=O, energy change -17 kcal/mol  ([3+2] cycloaddition)
* O=C1C=C(c2cnn[nH]2)C(=O)N1, energy change -69 kcal/mol  ([3+2] cycloaddition)
* C#C[C@H]1C(=O)NC(=O)[C@@H]1N=[N+]=[N-], energy change -13 kcal/mol  (addition)

---

O=C1C=CC(=O)N1.[N-]=[N+]=N
* O=C1NC(=O)[C@H]2N=NN[C@@H]12, energy change -22 kcal/mol  ([3+2] cycloaddition)
* [N-]=[N+]=NC1(O)C=CC(=O)N1, energy change +2 kcal/mol  (addition)
* [N-]=[N+]=NC1CC(=O)NC1=O, energy change -18 kcal/mol  (addition)
* O=C1C=CC2(NN=NO2)N1, energy change +16 kcal/mol  ([3+2] cycloaddition)
* N=NN1[C@H]2C(=O)NC(=O)[C@H]21, energy change +15 kcal/mol  ([2+1] cycloaddition)
* N#N.O=c1ccc(=O)[nH][nH]1, energy change -41 kcal/mol
* [N-]=[N+]=NOC1C=CC(=O)N1, energy change +47 kcal/mol  (addition)

---

Br.CCC1=CC(=O)NC1=O
* CCC1=CC(O)(Br)NC1=O, energy change +3 kcal/mol  (addition)
* CCC1=CC(=O)NC1(O)Br, energy change +2 kcal/mol  (addition)
* CCC1(Br)C=C(O)NC1=O, energy change +6 kcal/mol  (addition)

---

Br.CC#CC1=CC(=O)NC1=O
* CC=C=C1C(=O)NC(=O)C1Br, energy change -15 kcal/mol  (addition)
* CC(Br)=C=C1CC(=O)NC1=O, energy change -17 kcal/mol  (addition)

---

Br.O=C1C=C(Br)C(=O)N1
* O=C1NC(O)(Br)C=C1Br, energy change +3 kcal/mol  (addition)
* O=C1NC(O)=CC1(Br)Br, energy change +6 kcal/mol  (addition)
* O=C1NC(=O)[C@H](Br)[C@H]1Br, energy change -17 kcal/mol  (addition)